Easiest reactions found, calculated (gas phase, electronic energies; reactants and products apart; closed-shell steps only)

**NC1CCN1O**
- C=CN.C=NO: ΔE 12.2 ± 0.4 kcal/mol   Ea = 53.2 ± 2.0 kcal/mol
- N=CCCNO: ΔE -1.5 ± 0.4 kcal/mol   Ea = 61.5 ± 0.4 kcal/mol
- C=C.N/C=N\O: ΔE 5.5 ± 0.4 kcal/mol   Ea = 63.8 ± 0.4 kcal/mol
- NC1=NCC1.O: ΔE -26.8 ± 0.4 kcal/mol   Ea = 65.6 ± 0.4 kcal/mol

**CC(Cl)C/C(CO)=N/C#N**
- CC(Cl)CC1=NC(=N)OC1: ΔE -15.3 ± 0.7 kcal/mol   Ea = 54.0 ± 0.8 kcal/mol
- C[C@@H](Cl)C[C@]1(O)CN1C#N: ΔE 14.1 ± 0.7 kcal/mol   Ea = 79.7 ± 2.1 kcal/mol
- C=O.CC(Cl)C/C=N/C#N: ΔE 22.1 ± 0.7 kcal/mol   Ea = 102.7 ± 0.7 kcal/mol

**COC(=O)C(C=S(C)(=O)[O-])CC=O**
- C=S1([O-])=CC(C(=O)OC)CC(O)O1: ΔE 39.0 ± 0.9 kcal/mol   Ea = 42.4 ± 0.9 kcal/mol

**C=C=C=CCCl.O=C1CC2NN12**
- C=C=C(/C=C/Cl)[C@@]1(O)C[C@@H]2NN21: ΔE -23.9 ± 0.8 kcal/mol   Ea = 38.4 ± 0.8 kcal/mol
- ClC[C@@H]1C#CC[C@]2(C[C@H]3NN32)O1: ΔE 10.7 ± 0.9 kcal/mol   Ea = 41.4 ± 0.9 kcal/mol
- C=C/C(=C/CCl)OC1=CC2NN12: ΔE -12.9 ± 0.9 kcal/mol   Ea = 51.6 ± 0.9 kcal/mol

**CC[C@@H](Cl)ON(C)[C@H](C)S**
- CCC(Cl)O[NH+](C)C(C)[S-]: ΔE 21.9 ± 0.7 kcal/mol   Ea = 34.2 ± 0.7 kcal/mol
- C=NC(C)S.CCC(O)Cl: ΔE -16.8 ± 0.7 kcal/mol   Ea = 55.6 ± 0.7 kcal/mol

**CC1=C(C(=O)F)N(C)C1**
- C=C(C)/C(=N/C)C(=O)F: ΔE -11.4 ± 0.6 kcal/mol   Ea = 31.6 ± 0.6 kcal/mol
- C=C1CN(C)/C1=C(/O)F: ΔE 26.1 ± 0.6 kcal/mol   Ea = 49.6 ± 0.6 kcal/mol
- C.CC1=CN=C1C(=O)F: ΔE 42.6 ± 0.6 kcal/mol   Ea = 85.7 ± 2.1 kcal/mol

**CSCC(C)=O.Cc1ncoc1Cl**
- C=C1N=CO[C@@]1(Cl)[C@@](C)(O)CSC: ΔE -3.1 ± 0.9 kcal/mol   Ea = 39.2 ± 0.9 kcal/mol
- C=C1N=CO[C@@]1(Cl)[C@](C)(O)CSC: ΔE -2.3 ± 0.9 kcal/mol   Ea = 39.7 ± 0.9 kcal/mol
- C=C(CSC)OC1NC(C)=C(Cl)O1: ΔE 16.3 ± 0.9 kcal/mol   Ea = 41.0 ± 0.9 kcal/mol
- CSCC(=O)C[C@@H]1N=C(C)[C@@H](Cl)O1: ΔE -13.2 ± 0.9 kcal/mol   Ea = 63.7 ± 0.9 kcal/mol

**C#CC(CC=C)=C(C)C**
- C#C[C@@]1(C(=C)C)C[C@@H]1C: ΔE 7.1 ± 0.4 kcal/mol   Ea = 42.5 ± 0.4 kcal/mol
- CC1(C)CC2C=C=C1C2: ΔE 40.6 ± 0.4 kcal/mol   Ea = 70.1 ± 2.0 kcal/mol
- C=C1C=C=C(C(C)C)C1: ΔE 28.0 ± 2.0 kcal/mol   Ea = 93.2 ± 0.4 kcal/mol

**CC[C@@](C)(O)[C@]1(C)C[C@H]1C**
- C=C(C)[C@@H](C)[C@](C)(O)CC: ΔE -4.6 ± 0.4 kcal/mol   Ea = 73.6 ± 0.5 kcal/mol
- C=CC(C)(C)C(C)(O)CC: ΔE -3.8 ± 0.4 kcal/mol   Ea = 81.9 ± 2.0 kcal/mol
- C.CCC(=O)[C@]1(C)C[C@H]1C: ΔE 3.6 ± 0.4 kcal/mol   Ea = 89.4 ± 0.4 kcal/mol

**CC1(O)C(=S)CCP1CO**
- C[C@@]1(O)P2CC[C@]1(S)OC2: ΔE -3.8 ± 0.7 kcal/mol   Ea = 28.2 ± 0.7 kcal/mol
- C/C(O)=C(/S)CC/P=C\O: ΔE 15.3 ± 0.7 kcal/mol   Ea = 40.8 ± 0.7 kcal/mol
- CC1(O)C(S)=CCP1CO: ΔE 5.5 ± 0.7 kcal/mol   Ea = 55.0 ± 0.7 kcal/mol
- C=O.CC1(O)PCCC1=S: ΔE 22.5 ± 0.7 kcal/mol   Ea = 58.8 ± 0.7 kcal/mol
- C=P1(O)CCC(=S)C1(C)O: ΔE 0.1 ± 0.7 kcal/mol   Ea = 64.9 ± 0.7 kcal/mol
- C=C1C(=S)CCP1CO.O: ΔE 15.5 ± 0.7 kcal/mol   Ea = 71.5 ± 0.7 kcal/mol
- CCP1COC(=S)C1(C)O: ΔE -3.6 ± 0.7 kcal/mol   Ea = 81.8 ± 0.7 kcal/mol

**C=CN(CC)CC(C)=O**
- C/C=N/CC(C)=O.C=C: ΔE 16.2 ± 0.6 kcal/mol   Ea = 56.5 ± 0.6 kcal/mol
- C=CN(/C=C(\C)O)CC: ΔE 8.8 ± 0.6 kcal/mol   Ea = 65.4 ± 0.6 kcal/mol
- C=C(C)O.C=C=NCC: ΔE 30.4 ± 0.6 kcal/mol   Ea = 76.4 ± 0.7 kcal/mol

**CC#CC(C)(O)CN**
- C=N.CC=C=C(C)O: ΔE 26.3 ± 0.6 kcal/mol   Ea = 54.1 ± 0.6 kcal/mol
- C=C(C#CC)CN.O: ΔE 15.6 ± 0.6 kcal/mol   Ea = 72.5 ± 0.6 kcal/mol
- C/C=C1/OC1(C)CN: ΔE 6.6 ± 0.6 kcal/mol   Ea = 77.2 ± 0.6 kcal/mol
- C#CC.CC(=O)CN: ΔE 14.4 ± 0.6 kcal/mol   Ea = 78.9 ± 0.6 kcal/mol
- CC1=CC(C)(O)CN1: ΔE -27.3 ± 0.6 kcal/mol   Ea = 79.5 ± 0.6 kcal/mol
- C.CC#CC(=O)CN: ΔE 11.0 ± 0.6 kcal/mol   Ea = 91.4 ± 0.6 kcal/mol
- C/C=C1/NCC1(C)O: ΔE -4.1 ± 0.6 kcal/mol   Ea = 97.7 ± 0.7 kcal/mol
- C=N.CC#CC(C)O: ΔE 28.0 ± 0.6 kcal/mol   Ea = 106.9 ± 0.6 kcal/mol